Calculated relative energies of isomers, kcal/mol (gas phase, electronic energies; best shapes found; machine-learned potential, ±0.3 kcal/mol)

isomer,energy
CCC(=O)C(C)CO,0.0
CCC(O)/C(C)=C\O,10.1
CCC(O)/C(C)=C/O,12.4
C/C=C/C(C)(O)CO,13.2
C/C=C\C(C)(O)CO,16.8
C=C(CO)C(O)CC,17.8
CC[C@H]1O[C@]1(C)CO,22.4

isomer,energy
C=CC1=C(C)CC1,0.0
C=C1C[C@]2(C)C[C@H]12,10.8
CC12CC=C1CC2,34.2